Loss of formaldehyde: 6 computed examples (gas phase, no zero-point energy; products apart; closed-shell steps only; from a machine-learned potential)

barrier, reaction energy in kcal/mol
- SCOc1ccccc1 → C=O.Sc1ccccc1: 74 ± 1, 13 ± 1
- CC(C)(CO)C(=N)C[SiH3] → C=O.CC(C)=C(N)C[SiH3]: 40 ± 1, 23 ± 1
- COCN=[N+]=[N-] → C=N[NH+]=[N-].C=O: 75 ± 1, 46 ± 1
- CCCC1(OC)CCNC1 → C=O.CCCC1CCNC1: 87 ± 2, 12 ± 1
- CON(C)C1=C(C)CCCN1 → C/N=C1/NCCCC1C.C=O: 36 ± 1, -26 ± 1
- CCC(CO)C(=N)CO → C=O.CCCC(=N)CO: 95 ± 1, 20 ± 1